Calculated reaction path (electronic energies, gas phase; ±0.02 eV)

CCC1NCC=C1Cl → C=C.ClC1=CNCC1 (loss of ethylene)

18
reactant, positions in Å
C 0.64 -1.44 1.14
C 0.39 -0.01 1.59
C -0.18 0.88 0.48
N -1.43 0.33 -0.10
C -1.14 -0.15 -1.47
C 0.22 0.40 -1.80
C 0.73 0.97 -0.72
Cl 2.30 1.67 -0.57
H 1.01 -2.04 1.97
H -0.29 -1.89 0.79
H 1.37 -1.48 0.34
H -0.33 0.01 2.41
H 1.31 0.45 1.95
H -0.37 1.87 0.90
H -2.10 1.08 -0.17
H -1.91 0.18 -2.16
H -1.12 -1.24 -1.49
H 0.72 0.29 -2.75

18
transition state, 2.67 eV above the reactant
C 0.72 -1.38 1.00
C 0.43 -0.18 1.67
C -0.31 1.13 0.42
N -1.50 0.47 -0.05
C -1.14 -0.19 -1.33
C 0.38 -0.07 -1.35
C 0.65 1.10 -0.60
Cl 2.23 1.72 -0.38
H 1.75 -1.71 0.92
H -0.02 -2.17 0.97
H 0.70 -0.92 -0.46
H -0.48 -0.15 2.26
H 1.27 0.37 2.09
H -0.45 1.96 1.10
H -2.26 1.11 -0.15
H -1.59 0.33 -2.18
H -1.47 -1.22 -1.33
H 0.93 -0.30 -2.25

18
product, 1.02 eV relative to the reactant
C 1.14 -2.32 1.86
C 0.76 -1.04 1.79
C -0.54 1.75 0.10
N -1.63 0.89 -0.16
C -1.30 0.20 -1.42
C 0.23 0.22 -1.49
C 0.53 1.41 -0.62
Cl 2.11 2.05 -0.43
H 2.17 -2.60 1.99
H 0.42 -3.12 1.77
H 0.68 -0.68 -1.06
H -0.27 -0.76 1.64
H 1.49 -0.24 1.87
H -0.62 2.50 0.87
H -2.52 1.36 -0.18
H -1.71 0.74 -2.27
H -1.71 -0.81 -1.42
H 0.61 0.34 -2.50

Bond lengths, start to saddle to product (Å; atoms in order): C1-H11 1.09, 1.53, 3.37; C2-C3 1.53, 1.96, 3.51; C6-H11 3.08, 1.27, 1.09


CSS[C@H]1OC(C)=C[C@@H]1C → CSS[C@@H]1[C@@H](C)[C@H]1C(C)=O ([1,3] shift of a group)

22
reactant, positions in Å
C 2.86 -1.85 -1.01
S 3.33 -0.66 0.27
S 1.66 -0.55 1.42
C 0.64 0.66 0.53
O 0.16 0.12 -0.70
C -1.14 -0.28 -0.47
C -1.75 -1.07 -1.56
C -1.63 0.14 0.70
C -0.59 0.99 1.39
C -0.94 2.47 1.38
H 2.06 -1.44 -1.62
H 3.75 -2.01 -1.61
H 2.55 -2.78 -0.55
H 1.27 1.52 0.29
H -1.74 -0.49 -2.49
H -2.77 -1.33 -1.32
H -1.18 -1.98 -1.73
H -2.62 -0.04 1.06
H -0.42 0.67 2.42
H -1.86 2.65 1.93
H -1.10 2.81 0.35
H -0.15 3.07 1.82

22
transition state, 2.27 eV above the reactant
C 2.78 -1.67 -0.80
S 3.38 -0.74 0.63
S 1.69 -0.65 1.77
C 0.84 0.64 1.07
O 0.08 0.13 -1.27
C -0.98 -0.27 -0.71
C -1.99 -1.01 -1.56
C -1.29 -0.03 0.63
C -0.53 1.02 1.42
C -0.85 2.46 1.07
H 1.96 -1.13 -1.27
H 3.63 -1.73 -1.48
H 2.48 -2.66 -0.50
H 1.38 1.19 0.30
H -2.25 -0.38 -2.41
H -2.89 -1.26 -1.01
H -1.53 -1.92 -1.94
H -2.03 -0.62 1.15
H -0.72 0.82 2.47
H -1.89 2.67 1.28
H -0.68 2.62 0.00
H -0.22 3.16 1.63

22
product, 0.26 eV relative to the reactant
C 2.06 -2.71 -0.06
S 3.07 -1.35 0.58
S 1.81 -0.43 1.90
C 0.85 0.64 0.87
O -0.24 1.65 -1.62
C -0.68 0.60 -1.20
C -1.56 -0.29 -2.04
C -0.39 0.10 0.17
C -0.50 1.04 1.37
C -0.97 2.46 1.25
H 1.23 -2.33 -0.65
H 2.71 -3.30 -0.69
H 1.69 -3.32 0.76
H 1.39 1.38 0.30
H -1.70 0.16 -3.02
H -2.52 -0.43 -1.55
H -1.10 -1.27 -2.15
H -0.65 -0.93 0.37
H -0.82 0.52 2.26
H -2.06 2.50 1.24
H -0.61 2.92 0.33
H -0.61 3.04 2.09

Changing bonds at start, saddle and product (Å; atoms numbered as listed): C4-O5 1.43, 2.51, 2.90; C4-C8 2.33, 2.27, 1.51


CC#CC1CCCCC1 → C1=C(C2CCCCC2)C1

23
reactant, positions in Å
C -1.28 -0.46 0.54
C -0.35 -1.64 0.75
C 0.51 -1.42 2.00
C 0.80 0.07 2.24
C 0.90 0.81 0.90
C -0.47 0.81 0.18
C -0.28 0.92 -1.27
C -0.10 0.98 -2.46
C 0.11 1.05 -3.90
H -1.85 -0.27 1.46
H -2.01 -0.65 -0.25
H 0.29 -1.74 -0.13
H -0.91 -2.57 0.83
H 0.00 -1.83 2.88
H 1.45 -1.96 1.90
H 1.72 0.20 2.81
H -0.00 0.52 2.83
H 1.24 1.83 1.04
H 1.63 0.31 0.27
H -1.04 1.68 0.52
H -0.58 0.39 -4.43
H -0.04 2.06 -4.27
H 1.13 0.75 -4.16

23
transition state, 3.47 eV above the reactant
C -1.38 -0.52 0.58
C -0.38 -1.66 0.65
C 0.61 -1.43 1.81
C 0.95 0.06 1.96
C 0.81 0.78 0.63
C -0.67 0.81 0.20
C -0.85 1.12 -1.23
C -0.27 1.11 -2.36
C 0.02 1.25 -3.76
H -1.87 -0.41 1.55
H -2.16 -0.73 -0.15
H 0.16 -1.73 -0.29
H -0.90 -2.61 0.79
H 0.18 -1.81 2.74
H 1.52 -2.01 1.63
H 1.96 0.18 2.37
H 0.28 0.53 2.68
H 1.20 1.80 0.68
H 1.40 0.26 -0.13
H -1.15 1.61 0.77
H 0.01 0.37 -4.38
H 0.58 2.11 -4.08
H 0.83 0.76 -2.38

23
product, 0.94 eV relative to the reactant
C -1.21 -0.36 0.25
C -0.35 -1.60 0.48
C 0.48 -1.44 1.76
C 0.85 0.03 2.02
C 1.03 0.77 0.71
C -0.30 0.85 -0.06
C -0.06 0.94 -1.52
C 0.73 0.90 -2.54
C -0.73 1.08 -2.86
H -1.80 -0.16 1.14
H -1.91 -0.52 -0.57
H 0.31 -1.73 -0.38
H -0.97 -2.50 0.54
H -0.08 -1.83 2.62
H 1.39 -2.04 1.69
H 1.75 0.09 2.63
H 0.06 0.51 2.60
H 1.42 1.77 0.87
H 1.76 0.24 0.09
H -0.84 1.75 0.24
H -1.29 0.24 -3.27
H -1.09 2.05 -3.19
H 1.72 0.81 -2.95

Changing bonds at start, saddle and product (Å; atoms numbered as listed): C9-H23 1.09, 1.67, 2.47; C7-C9 2.67, 2.68, 1.51; C8-H23 2.11, 1.15, 1.07